Lowest calculated barriers found (electronic energies, gas phase; closed-shell steps only; from a machine-learned potential)

reactant: c1ccn(C2CC2)c1
product: C1=CC(C2CC2)N=C1
barrier: 266 ± 2 kJ/mol
reaction energy: 43 ± 2 kJ/mol

reactant: c1ccn(C2CC2)c1
product: C=CCn1cccc1
barrier: 284 ± 2 kJ/mol
reaction energy: -25 ± 2 kJ/mol

reactant: c1ccn(C2CC2)c1
product: C=C(C)n1cccc1
barrier: 304 ± 9 kJ/mol
reaction energy: -46 ± 2 kJ/mol

reactant: c1ccn(C2CC2)c1
product: C1=CC2CCC=[N+]2[CH-]1
barrier: 305 ± 9 kJ/mol
reaction energy: 96 ± 2 kJ/mol

reactant: c1ccn(C2CC2)c1
product: C1=CC[N+](=C2CC2)[CH-]1
barrier: 436 ± 9 kJ/mol
reaction energy: 236 ± 2 kJ/mol